Calculated relative energies of isomers, kJ/mol (electronic energies, gas phase; best shapes found; from a machine-learned potential, ±2 kJ/mol)

| isomer | energy |
|---|---|
| COC(=O)/C=C(O)/C=C/C(C)(C)C | 0 |
| COC(=O)CC(=O)/C=C/C(C)(C)C | 19 |
| COC(=O)[C@H]1C(=O)[C@@H]1CC(C)(C)C | 115 |

---

| isomer | energy |
|---|---|
| N[C@H]1CO[C@H](N)C1(N)N | 0 |
| NC(N)[C@H]1CO[C@H](N)N1 | 16 |
| N=COCC(N)C(N)N | 31 |

---

| isomer | energy |
|---|---|
| CC#CC#CC(F)=S | 0 |
| C=C=C=C=CC(F)=S | 22 |
| CC#CC1=C(F)C1=S | 74 |
| CC1=C=C=C=C(F)S1 | 149 |

---

| isomer | energy |
|---|---|
| C[C@@H]1[C@H](N)CO[Si@H]1C | 0 |
| C[SiH2][C@H](C)[C@H](N)C=O | 151 |
| C[SiH2][C@H](C)[C@@H](O)C=N | 158 |